Isomers by computed energy, kcal/mol (gas phase, electronic energies; best shapes found; machine-learned potential, ±0.5 kcal/mol)

| isomer | energy |
|---|---|
| CC1=C(Cl)C2(C1)S/C2=C/F | 0.0 |
| C=C1C[C@]2(S)/C(=C\F)[C@]12Cl | 14.9 |
| CC(C)=C(Cl)C(=S)C#CF | 17.0 |
| C=C(C)/C(Cl)=C(/S)C#CF | 17.3 |
| C[C@H]1C[C@]2(C#CF)S[C@]12Cl | 23.5 |
| CC1=C(Cl)C(S)(C#CF)C1 | 24.0 |

| isomer | energy |
|---|---|
| C=C1CNCC1=C | 0.0 |
| C1CC2=C1CNC2 | 21.0 |
| C=C=C(C)CN=C | 24.1 |
| C=C1CN2CC12C | 27.2 |

| isomer | energy |
|---|---|
| C#C/C(C)=[NH+]/[S-] | 0.0 |
| C#CC(=C)SN | 1.4 |
| C#CC1(C)NS1 | 8.3 |

| isomer | energy |
|---|---|
| O=C1CC=CSC1 | 0.0 |
| C=C1C[C@H]2S[C@H]2O1 | 17.5 |
| C=C1CSC=CO1 | 18.2 |
| C=C=CSCC=O | 39.2 |
| C=C1CC(C=S)O1 | 39.3 |
| C=C1[CH-][S+]=CCO1 | 48.4 |
| C=C1CS[C]CO1 | 63.4 |